Lowest calculated barriers found (gas phase, electronic energies; products apart; closed-shell steps only; from a machine-learned potential)

Reactant: O=[N+]([O-])[C@@H]1CC[C@H](CF)CC1
Product: O=NO[C@@H]1CC[C@H](CF)CC1
Reaction energy: 2 ± 1 kcal/mol
Barrier: 60 ± 1 kcal/mol

---

Reactant: CS[C@H](C)[Si@H](C)N(O)C(F)=S
Product: CS[C@H](C)[Si@H](C)O.FC1=NS1
Reaction energy: 12 ± 1 kcal/mol
Barrier: 35 ± 1 kcal/mol

Reactant: CS[C@H](C)[Si@H](C)N(O)C(F)=S
Product: CS[C@H](C)[Si@](C)(O)NC(F)=S
Reaction energy: -86 ± 1 kcal/mol
Barrier: 54 ± 2 kcal/mol

Reactant: CS[C@H](C)[Si@H](C)N(O)C(F)=S
Product: CS[SiH](C(C)C)N(O)C(F)=S
Reaction energy: -13 ± 1 kcal/mol
Barrier: 74 ± 1 kcal/mol

Reactant: CS[C@H](C)[Si@H](C)N(O)C(F)=S
Product: CS[C@H](C)[Si@@](C)(O)/N=C(/F)S
Reaction energy: -74 ± 1 kcal/mol
Barrier: 76 ± 1 kcal/mol

Reactant: CS[C@H](C)[Si@H](C)N(O)C(F)=S
Product: CS[C@H](C)[Si@H](C)N=O.FC=S
Reaction energy: 60 ± 2 kcal/mol
Barrier: 135 ± 2 kcal/mol

---

Reactant: CS(=O)(=O)C1CCCCC1
Product: C=S(=O)(O)C1CCCCC1
Reaction energy: 46 ± 1 kcal/mol
Barrier: 62 ± 1 kcal/mol

Reactant: CS(=O)(=O)C1CCCCC1
Product: CS(=O)(O)=C1CCCCC1
Reaction energy: 51 ± 1 kcal/mol
Barrier: 70 ± 1 kcal/mol

Reactant: CS(=O)(=O)C1CCCCC1
Product: CS1(=O)(O)C2CCC1CC2
Reaction energy: 59 ± 1 kcal/mol
Barrier: 87 ± 1 kcal/mol

Reactant: CS(=O)(=O)C1CCCCC1
Product: C=CCCCC=S(C)(=O)O
Reaction energy: 71 ± 1 kcal/mol
Barrier: 100 ± 1 kcal/mol

Reactant: CS(=O)(=O)C1CCCCC1
Product: C.O=S1(=O)[C@@H]2CC[C@H]1CC2
Reaction energy: 13 ± 1 kcal/mol
Barrier: 123 ± 1 kcal/mol

Reactant: CS(=O)(=O)C1CCCCC1
Product: CS12(=O)CCCCC1CO2
Reaction energy: 66 ± 1 kcal/mol
Barrier: 153 ± 2 kcal/mol

---

Reactant: CCCSC(C)/C(CC)=N\O
Product: C/C=C(/CC)N=O.CCCS
Reaction energy: 34 ± 1 kcal/mol
Barrier: 53 ± 1 kcal/mol

Reactant: CCCSC(C)/C(CC)=N\O
Product: C.CCCS/C=C(\CC)N=O
Reaction energy: 27 ± 1 kcal/mol
Barrier: 71 ± 1 kcal/mol

---

Reactant: CN(C)CC/C=C\O
Product: CN(C)CCCC=O
Reaction energy: -9 ± 1 kcal/mol
Barrier: 66 ± 1 kcal/mol

Reactant: CN(C)CC/C=C\O
Product: C=CC=O.CN(C)C
Reaction energy: 14 ± 1 kcal/mol
Barrier: 67 ± 1 kcal/mol

---

Reactant: CC1CON=C1ON
Product: CC(C)=C(N=O)ON
Reaction energy: 22 ± 1 kcal/mol
Barrier: 83 ± 1 kcal/mol

Reactant: CC1CON=C1ON
Product: CC1[C]NOC1.N=O
Reaction energy: 64 ± 1 kcal/mol
Barrier: 83 ± 1 kcal/mol

Reactant: CC1CON=C1ON
Product: C=C(C)C(N=O)ON
Reaction energy: 28 ± 1 kcal/mol
Barrier: 88 ± 1 kcal/mol

Reactant: CC1CON=C1ON
Product: CC/C=C(\N=O)ON
Reaction energy: 27 ± 1 kcal/mol
Barrier: 93 ± 1 kcal/mol